Computed activation energies (electronic energies, gas phase; relative to separate molecules; closed-shell steps only; machine-learned potential)

C=C(C)OC#N.CC(S)NS
* CC(S)N(S)C(C)(C)OC#N, barrier 2.50 ± 0.03 eV  (addition)

* * *

O[C@@]1(Br)O[C@@H](S)CC1=S
* Br.O=C1OC(S)CC1=S, barrier 0.77 ± 0.03 eV  (loss of hydrogen bromide)
* O=C(O)C(=S)CC(S)Br, barrier 1.27 ± 0.03 eV
* OC(O)(Br)C(=S)CC=S, barrier 2.06 ± 0.03 eV
* O=C(Br)C(=S)CC(O)S, barrier 2.07 ± 0.03 eV
* C=C(S)C(O)(Br)OC=S, barrier 2.23 ± 0.03 eV
* O[C@@]1(Br)O[C@@H]2C[C@@]1(S)S2, barrier 2.80 ± 0.03 eV
* O[C@@]1(Br)O[C@@H](S)C=C1S, barrier 2.81 ± 0.03 eV  ([1,3] hydrogen shift)

* * *

C=C1SCC(C)SC1=C
* CC1CSC2=C(CC2)S1, barrier 1.64 ± 0.03 eV  (ring closure (ring of 4))
* C=C(S/C=C/C)C(C)=S, barrier 2.21 ± 0.03 eV
* C=C(C)SC(=C)C(C)=S, barrier 2.26 ± 0.03 eV
* C=CCSC(=C)C(C)=S, barrier 2.29 ± 0.03 eV
* C=C(S/C=C\C)C(C)=S, barrier 2.32 ± 0.03 eV
* C=C(S)C(=C)S/C=C/C, barrier 3.01 ± 0.09 eV
* C=C1SC[C@@H](C)[C@]12CS2, barrier 3.03 ± 0.09 eV
* C=C1S[C@@H]2CS[C@@]1(C)C2, barrier 3.15 ± 0.09 eV
* C=C1S[C@@H](C)[C@H]2S[C@@]12C, barrier 3.49 ± 0.09 eV

* * *

C=CC1C[O+]1COC
* C=CC1COC[O+]1C, barrier 0.31 ± 0.01 eV  ([1,3] shift of a group)
* C=CC1C[O+]1C.C=O, barrier 2.66 ± 0.01 eV  (loss of formaldehyde)

* * *

CC1CC=C1F.CNOC(O)=S
* CNOC(=O)S[C@@]1(F)CC[C@@H]1C, barrier 1.04 ± 0.04 eV  (addition)
* CNO[C@@](O)(S)[C@H]1CC(C)=C1F, barrier 1.53 ± 0.04 eV  (addition)
* CNO[C@@](O)(S)[C@@]1(F)C=C[C@@H]1C, barrier 1.88 ± 0.04 eV  (addition)

* * *

C=C(CC)[C@@H](C)[C@@H](C)O
* C/C=C(\C)CC.C=CO, barrier 2.59 ± 0.02 eV
* C=CC(C)C(=C)CC.O, barrier 2.99 ± 0.02 eV  (loss of water)
* CC[C@H]1CO[C@H](C)[C@@H]1C, barrier 3.39 ± 0.02 eV
* CC[C@@H]1CO[C@H](C)[C@@H]1C, barrier 3.41 ± 0.02 eV
* C.C=C(CC)C(C)C=O, barrier 3.83 ± 0.02 eV  (loss of methane)
* C=C(CC)CC.CC=O, barrier 3.83 ± 0.02 eV  (loss of acetaldehyde)